Calculated relative energies of isomers, kcal/mol (gas phase, no zero-point energy; best shapes found; ±0.8 kcal/mol)

CCC(=O)[C@]1(F)C(=O)C[C@@H]1C < CCC(=O)[C@@]1(F)[C@@H](C)[C@H]1C=O < CC/C(O)=C(\F)C(C)C=C=O
0.0, 8.2, 15.2